Loss of acetic acid, calculated (electronic energies, gas phase; closed-shell steps only; machine-learned potential, ±0.03 eV)

(barrier; eV)
CC(C)C(N)(O)CC(=O)O → CC(=O)O.CC(C)C(N)=O: 2.44
CC(=O)OC(N)(O)CC#N → CC(=O)O.N#CCC(=N)O: 1.12
CCCC(N)(O)OC(C)=O → CC(=O)O.CCCC(N)=O: 0.36
CC(=O)OCC(N)O → C=C(N)O.CC(=O)O: 2.83
CC(=O)OC(C)(N)O → CC(=O)O.CC(N)=O: 0.33
CC(=O)OC(N)(O)CC#N → CC(=O)O.N#CCC(N)=O: 0.48